ClC/C=C\Br with 6 partners: lowest calculated barriers found (gas phase, electronic energies; relative to separate molecules; ±3 kJ/mol)

| partner | products | barrier (kJ/mol) | reaction energy (kJ/mol) |
|---|---|---|---|
| N,N-dimethylvinylamine | C[C@@H]([C@@H](Br)/C=C/Cl)N(C)C | 137 | -87 |
| 2-methoxybutadiene | COC1=CC[C@@H](Br)[C@@H](CCl)C1 | 105 | -207 |
| hydrogen chloride | ClCC(Cl)CBr | 177 | -86 |
| ethanol | CCOC(CCl)CBr | 224 | -81 |
| phenol | O[C@]12C=C[C@H](C=C1)[C@@H](Br)[C@H]2CCl | 143 | +13 |
| 1-methoxybutadiene | CO[C@@H]1C=CC[C@H](Br)[C@@H]1CCl | 95 | -173 |